Calculated reactions, lowest barriers found (gas phase, no zero-point energy; products apart)

# C=C=C(C)C(C)(C)SC
1. C=CC(C)=C(C)C.C=S; barrier 38.1 ± 0.6 kcal/mol; ΔE 15.2 ± 0.7 kcal/mol
2. C=C(SC)C(C)=C(C)C; barrier 58.5 ± 2.1 kcal/mol; ΔE -12.1 ± 0.6 kcal/mol  ([1,3] shift of a group)
3. C=C=C(C)C(=C)C.CS; barrier 61.7 ± 2.1 kcal/mol; ΔE 20.8 ± 0.6 kcal/mol  (loss of methanethiol)